Computed activation energies (gas phase, electronic energies; machine-learned potential, ±2 kJ/mol)

# C=C=C(CS)OCO

| product | barrier (kJ/mol) |
|---|---|
| C=CC(=O)CS.C=O | 136 |
| C=CC1(OCO)CS1 | 138 |
| CC#CCS.O=CO | 195 |
| C=C=C(O)CS.C=O | 211 |
| CC1=C(CS)OCO1 | 249 |
| C=C=COCO.C=S | 368 |